Calculated reaction energies (gas phase, no zero-point energy; reactants and products apart; ±0.6 kcal/mol)

reactant: C/C(=C(\O)C=[CH2:1])[CH2:2]N
product: CC(/C(O)=C\[CH3:1])=[CH:2]/N
bonds: broken C2–H3; formed C1–H3
reaction energy: -6 kcal/mol

reactant: C=C/C([OH:1])=[C:2](/C)CN
product: C=CC(=[O:1])[CH:2](C)CN
bonds: broken O1–H3; formed C2–H3
reaction energy: -8 kcal/mol

reactant: C=C/[C:1](O)=[C:2](/C)C[NH2:3]
product: C=C[C@H:1](O)[C@:2]1(C)C[NH:3]1
bonds: broken N3–H4; formed C1–H4, C2–N3
reaction energy: 13 kcal/mol

reactant: C=[CH:1]/[C:2](=C(/C)CN)[OH:3]
product: C=[C:1]=[C:2]=C(C)CN.[OH2:3]
bonds: broken C1–H4, C2–O3; formed O3–H4
reaction energy: 35 kcal/mol

reactant: C[C@@H]1[C@@H:1](C)[C:2]1(OCCl)[Cl:3]
product: CC1[C:1](C)=[C:2]1OCCl.[ClH:3]
bonds: broken C1–H4, C2–Cl3; formed Cl3–H4
reaction energy: 43 kcal/mol

reactant: C[C@H:1]1[C@H:2](C)[C:3]1(Cl)OCCl
product: C/[C:1]([CH2:2]C)=[C:3](\Cl)OCCl
bonds: broken C1–H4, C2–C3; formed C2–H4
reaction energy: -9 kcal/mol

reactant: C[C@H:1]1[C@H:2](C)[C:3]1(Cl)OCCl
product: C/[C:1](=[CH:2]\C)[CH:3](Cl)OCCl
bonds: broken C1–H4, C2–C3; formed C3–H4
reaction energy: -10 kcal/mol

reactant: C[C@@H]1[C@@H:1](C)[C:2]1(Cl)[O:3]CCl
product: CC1[C:1](C)=[C:2]1Cl.ClC[OH:3]
bonds: broken C1–H4, C2–O3; formed O3–H4
reaction energy: 39 kcal/mol

reactant: C=[C:1]=C[NH:2]N.SC1N=C[C:4]1=[CH2:3]
product: C=[C:1](/C=[N:2]/N)[C@@:4]1([CH3:3])C=N[C@@H]1S
bonds: broken N2–H5; formed C1–C4, H5–C3
reaction energy: -53 kcal/mol

reactant: C=C=CN[NH2:1].SC1N=C[C:3]1=[CH2:2]
product: C=C=CN[NH:1][C@@:3]1([CH3:2])C=N[C@@H]1S
bonds: broken N1–H4; formed N1–C3, H4–C2
reaction energy: -20 kcal/mol

reactant: C=C=C[NH:1]N.SC1C(=[CH2:2])C=[N:3]1
product: C=C=C[N:1](N)[CH2:2]C1=C[NH:3]C1S
bonds: broken N1–H4; formed N1–C2, H4–N3
reaction energy: -15 kcal/mol